Ring opening, calculated barrier and reaction energy (electronic energies, gas phase; closed-shell steps only; from a machine-learned potential)

(barrier, reaction energy; kcal/mol)
- N[C@H]1[C@H]2O[C@@]12C(F)=S → [NH2+]=CC1O/C1=C(\F)[S-]: 15.1 ± 0.6, +11.2 ± 0.6
- NC1=CC(=S)C1 → C=C(N)C=C=S: 28.7 ± 0.4, +6.2 ± 0.4
- C=CN(C)C#CCN1C=CC1 → C=C/C=N/CC#CN(C)C=C: 29.1 ± 0.8, -20.2 ± 0.8
- C[C@]1(C(=S)Br)O[C@H]1C#N → CC(/[O+]=C\C#N)=C(\[S-])Br: 39.3 ± 2.1, +23.4 ± 2.1
- S=C(Cl)C1=CCON1 → C=C/C(=[NH+]\[O-])C(=S)Cl: 53.7 ± 2.1, +0.1 ± 0.6
- NC1(F)CSC1=O → NC(F)(C#[O+])C[S-]: 68.8 ± 2.1, +61.6 ± 2.1